Computed activation energies (gas phase, electronic energies; relative to separate molecules; closed-shell steps only; machine-learned potential)

**N#C[C@@H](F)C[C@H](N)Cl**
→ Cl.N#CC(F)CC=N: barrier 30.7 ± 0.6 kcal/mol  (loss of hydrogen chloride)
→ Cl.N#CC(F)/C=C\N: barrier 38.0 ± 0.6 kcal/mol  (loss of hydrogen chloride)
→ F.N#C/C=C/C(N)Cl: barrier 66.5 ± 0.6 kcal/mol  (loss of hydrogen fluoride)
→ N.N#CC(F)/C=C/Cl: barrier 68.3 ± 0.6 kcal/mol  (loss of ammonia)
→ N=C1N[C@H](Cl)C[C@@H]1F: barrier 69.1 ± 0.6 kcal/mol
**C=CN(C)C.CB(O)N1CC1**
→ CB(OC(C)N(C)C)N1CC1: barrier 28.7 ± 0.8 kcal/mol  (addition)
→ C=CN(C)B(O)N1CC1.CC: barrier 89.4 ± 0.9 kcal/mol
**C=NP(C)C(=C)CC**
→ C#N.CC/C(C)=P/C: barrier 43.7 ± 0.6 kcal/mol  (loss of hydrogen cyanide)
→ C/C=C1\CCNP1C: barrier 57.0 ± 0.6 kcal/mol
→ C#CCC.C/N=P/C: barrier 60.1 ± 0.6 kcal/mol
→ C/C=C1/CCNP1C: barrier 65.3 ± 0.6 kcal/mol
**CCNC(=S)C(C)N=C=N**
→ CC/N=C(/S)C(C)N=C=N: barrier 43.2 ± 0.7 kcal/mol  ([1,3] hydrogen shift)
→ C/C=C(/NCC)SNC#N: barrier 47.8 ± 0.7 kcal/mol  ([3,3] sigmatropic shift)
→ CCN1C(=S)C(C)N=C1N: barrier 49.2 ± 0.7 kcal/mol
→ CCN1C(=N)NC(C)C1=S: barrier 51.4 ± 0.7 kcal/mol
→ C/C=N/C=N.CCN=C=S: barrier 71.0 ± 0.7 kcal/mol
→ C/C=N\C#N.CCNC=S: barrier 81.1 ± 0.7 kcal/mol
→ CCN=C=N.CCN=C=S: barrier 96.0 ± 0.7 kcal/mol
→ C.CC(N=C=N)C1=NCS1: barrier 104.0 ± 0.7 kcal/mol  (loss of methane)
**C=CC1=CCC(Cl)=C1N**
→ NC1=C(Cl)CC2CC=C12: barrier 49.2 ± 0.6 kcal/mol  (ring closure (ring of 4))
→ NC1=C2[C@H]3C[C@]1(Cl)C[C@@H]23: barrier 83.2 ± 0.7 kcal/mol
**C#CC(S)[Si](C)(C)C=C**
→ C=C[Si](C)(C)C1SC1=C: barrier 58.1 ± 0.6 kcal/mol
→ C[Si]1(C)C2C=[C-]C1[SH+]C2: barrier 63.3 ± 2.1 kcal/mol